Computed reactions and barriers (electronic energies, gas phase; reactants and products apart)

C/C(O)=C(/[S:1]C)[SH:2]>>C/C(O)=C(/[SH+:1]C)[S-:2]
broken S2–H3; formed S1–H3
barrier 42.9 ± 0.5 kcal/mol   energy change 38.6 ± 0.5 kcal/mol

C/C(=C(\S)[S:2][CH3:1])[OH:3]>>CC(C(S)=[S:2])=[O:3].[CH4:1]
broken C1–S2, O3–H4; formed C1–H4
barrier 63.1 ± 0.5 kcal/mol   energy change 6.4 ± 0.5 kcal/mol

CS/C(S)=[C:1](/[CH3:2])[OH:3]>>CSC(S)=[C:1]=[O:3].[CH4:2]
broken C1–C2, O3–H4; formed C2–H4
barrier 95.3 ± 0.5 kcal/mol   energy change 20.6 ± 0.5 kcal/mol

CC(C(N)=O)[SH:1].OC[C:3]#[CH:2]>>CC(C(N)=O)[S:1][C:3](CO)=[CH2:2]
broken S1–H4; formed S1–C3, H4–C2
barrier 44.6 ± 0.8 kcal/mol   energy change -38.9 ± 0.7 kcal/mol

CC(S)C([NH2:1])=[O:2].OC[C:4]#[CH:3]>>CC(S)C(=[NH:1])[O:2][C:4](CO)=[CH2:3]
broken N1–H5; formed O2–C4, H5–C3
barrier 47.8 ± 0.7 kcal/mol   energy change -17.6 ± 0.7 kcal/mol

CC(S)C([NH2:1])=[O:2].OC[C:4]#[CH:3]>>CC(S)C(=[NH:1])[O:2]/[CH:3]=[CH:4]/CO
broken N1–H5; formed O2–C3, H5–C4
barrier 52.4 ± 0.7 kcal/mol   energy change -15.5 ± 0.7 kcal/mol

CC(S)C(=O)[NH2:1].OC[C:3]#[CH:2]>>CC(S)C(=O)[NH:1][C:3](CO)=[CH2:2]
broken N1–H4; formed N1–C3, H4–C2
barrier 62.5 ± 0.7 kcal/mol   energy change -38.9 ± 0.7 kcal/mol

NC#C/N=C/[CH:1]1CC[S:2]1>>[NH2+]=C=C=N/C=[CH:1]\CC[S-:2]
broken C1–S2
barrier 36.1 ± 2.1 kcal/mol   energy change 35.3 ± 2.1 kcal/mol

NC#C/[N:1]=C/[CH:2]1C[CH2:3][S:4]1>>NC#C[NH:1]/C=[CH:2]\C[CH:3]=[S:4]
broken C2–S4, C3–H5; formed N1–H5
barrier 45.9 ± 2.1 kcal/mol   energy change 3.4 ± 0.6 kcal/mol

C(/N=C/C1CCS1)#[C:2][NH2:1]>>[C](/N=C\C1CCS1)[CH:2]=[NH:1]
broken N1–H3; formed C2–H3
barrier 73.7 ± 0.6 kcal/mol   energy change 7.8 ± 0.7 kcal/mol

C#CC1=C[CH:1](C)[C:2]1=C>>C#CC(/C=[CH:1]/C)=[C:2]=C
broken C1–C2
barrier 39.9 ± 0.3 kcal/mol   energy change 4.7 ± 0.3 kcal/mol

CC1C=[C:2](C#[CH:1])[C:3]1=[CH2:4]>>CC(C=[C:2]=C=[CH2:1])[C:3]#[CH:4]
broken C2–C3, C4–H5; formed C1–H5
barrier 62.4 ± 0.3 kcal/mol   energy change 17.7 ± 0.3 kcal/mol

C#CC1=C[CH:1](C)C1=[CH2:2]>>C#CC1=C([CH3:2])[C:1](C)=C1
broken C1–H3; formed C2–H3
barrier 82.7 ± 0.3 kcal/mol   energy change 27.1 ± 0.3 kcal/mol

C=C1C(C#[CH:1])=C[CH:2]1C>>C=C1C(=C=[CH2:1])C=[C:2]1C
broken C2–H3; formed C1–H3
barrier 83.8 ± 0.4 kcal/mol   energy change -1.7 ± 0.3 kcal/mol

C#C[C:1]1=CC(C)[C:2]1=[CH2:3]>>C#C/[CH:1]=C/C(C)[C:2]#[CH:3]
broken C1–C2, C3–H4; formed C1–H4
barrier 106.9 ± 0.4 kcal/mol   energy change 8.8 ± 0.3 kcal/mol

C#CC1=C[CH:1](C)[C:2]1=[CH2:3]>>C#CC(=C[CH2:1]C)[C:2]#[CH:3]
broken C1–C2, C3–H4; formed C1–H4
barrier 107.0 ± 0.4 kcal/mol   energy change 7.5 ± 0.3 kcal/mol

CC[C:1](NC)([OH:2])[O:3][SiH3:4]>>CC[C:1](NC)=[O:3].[OH:2][SiH3:4]
broken C1–O2, O3–Si4; formed O2–Si4
barrier 20.4 ± 0.6 kcal/mol   energy change -4.2 ± 0.6 kcal/mol

CC[C:1](O[SiH3])([OH:2])[NH:3]C>>CC[C:1](O[SiH3])=[O:2].C[NH2:3]
broken C1–N3, O2–H4; formed N3–H4
barrier 32.9 ± 0.6 kcal/mol   energy change 0.5 ± 0.6 kcal/mol

CC[C:1](O)([NH:2]C)[O:3][SiH3]>>CC/[C:1](O)=[N:2]\C.[SiH3][OH:3]
broken C1–O3, N2–H4; formed O3–H4
barrier 37.9 ± 0.6 kcal/mol   energy change 9.4 ± 0.6 kcal/mol

CN[C:2](O)([CH2:1]C)[O:3][SiH3]>>CN/[C:2](O)=[CH:1]/C.[SiH3][OH:3]
broken C1–H4, C2–O3; formed O3–H4
barrier 41.6 ± 0.6 kcal/mol   energy change 20.8 ± 0.6 kcal/mol

OC[C@:1]([C@@H](Cl)Br)([F:2])[SH:3]>>OC[C:1](C(Cl)Br)=[S:3].[FH:2]
broken C1–F2, S3–H4; formed F2–H4
barrier 48.0 ± 0.6 kcal/mol   energy change 9.2 ± 0.6 kcal/mol

O[CH2:1][C@@:2](F)([C@@H](Cl)Br)[SH:3]>>F[C:2](C(Cl)Br)=[S:3].O[CH3:1]
broken C1–C2, S3–H4; formed C1–H4
barrier 81.8 ± 0.6 kcal/mol   energy change 23.1 ± 0.6 kcal/mol

C[CH:1]([O:2][N+](=O)[O-:3])[OH:4]>>C[CH:1]=[O:4].[O-][N+](=[O:2])[OH:3]
broken C1–O2, O4–H5; formed O3–H5
barrier 21.7 ± 0.5 kcal/mol   energy change 14.7 ± 0.5 kcal/mol

O=[N+]([O:3][CH:2](O)[CH3:1])[O-:4]>>O[CH:2]=[CH2:1].[O-][N+](=[O:3])[OH:4]
broken C1–H5, C2–O3; formed O4–H5
barrier 41.9 ± 0.5 kcal/mol   energy change 23.9 ± 0.5 kcal/mol

C[CH:1](O)[O:2][N+:3]([O-])=[O:4]>>C[C:1](O)=[O:2].O=[N:3][OH:4]
broken C1–H5, O2–N3; formed O4–H5
barrier 44.4 ± 0.5 kcal/mol   energy change -35.7 ± 0.5 kcal/mol

C[CH:1](O)[O:2][N+](=O)[O-:3]>>C[C:1]O.[O-][N+](=[O:2])[OH:3]
broken C1–O2, C1–H4; formed O3–H4
barrier 54.1 ± 0.5 kcal/mol   energy change 65.6 ± 0.5 kcal/mol

C/[C:3](Br)=C/[CH2:4]O.NSCC[CH:1]=[O:2]>>C[C@@:3](Br)(/C=[CH:4]\O)[C@H:1](CCSN)[OH:2]
broken C4–H5; formed C1–C3, O2–H5
barrier 37.9 ± 0.8 kcal/mol   energy change -20.9 ± 0.8 kcal/mol

C/[C:3](Br)=[CH:4]/CO.NSC[CH2:1]C=[O:2]>>C[C@@H:3](Br)[C@H:4](CO)[O:2]/C=[CH:1]\CSN
broken C1–H5; formed O2–C4, H5–C3
barrier 38.6 ± 0.8 kcal/mol   energy change -7.5 ± 0.8 kcal/mol

NSCC[CH:1]=[O:2].OC/[CH:4]=C(\Br)[CH3:3]>>NSCC[CH2:1][O:2][CH:4](CO)C(Br)=[CH2:3]
broken C3–H5; formed C1–H5, O2–C4
barrier 45.6 ± 0.8 kcal/mol   energy change -3.9 ± 0.8 kcal/mol

C/[C:3](Br)=[CH:4]/CO.O=CCC[S:2][NH2:1]>>C[C@@:3](Br)([S:2]CCC=O)[C@@H:4](CO)[NH2:1]
broken N1–S2; formed N1–C4, S2–C3
barrier 50.2 ± 0.8 kcal/mol   energy change -27.0 ± 0.8 kcal/mol

C/[C:2](Br)=[CH:3]/CO.O=CCCS[NH2:1]>>C[C@H:2](Br)[C@@H:3](CO)[NH:1]SCCC=O
broken N1–H4; formed N1–C3, H4–C2
barrier 57.5 ± 0.8 kcal/mol   energy change -17.4 ± 0.8 kcal/mol

C/[C:3](Br)=[CH:4]/CO.NSC[CH2:1][CH:2]=O>>C[C@:3](Br)([CH2:1]CSN)[C@H:4](CO)[CH:2]=O
broken C1–C2; formed C1–C3, C2–C4
barrier 65.5 ± 0.9 kcal/mol   energy change -22.0 ± 0.8 kcal/mol